Computed reactions, easiest found (electronic energies, gas phase; reactants and products apart; closed-shell steps only; machine-learned potential)

C/C(=C\F)N1CC=CC1
- C=C[C@@H]1CN=C(C)[C@@H]1F: ΔE = -16 ± 1 kcal/mol; Ea = 52 ± 1 kcal/mol
- C=C1[C@@H](F)[C@H]2CCN1C2: ΔE = -10 ± 1 kcal/mol; Ea = 66 ± 1 kcal/mol

CB1CCCO1.COC(O)CO
- CCCCOB(C)OC(O)CO: ΔE = -42 ± 1 kcal/mol; Ea = 88 ± 1 kcal/mol

C[C@@H]1CC[C@@H]1C
- C=CC.C=CC: ΔE = 20 ± 1 kcal/mol; Ea = 66 ± 2 kcal/mol
- C/C=C\C.C=C: ΔE = 22 ± 1 kcal/mol; Ea = 69 ± 2 kcal/mol
- C=CCCCC: ΔE = -2 ± 1 kcal/mol; Ea = 95 ± 1 kcal/mol

C#CC1(F)CC1.C[SiH]1CCC1
- C[Si]1(/C=C/C2(F)CC2)CCC1: ΔE = -48 ± 1 kcal/mol; Ea = 41 ± 1 kcal/mol
- C/C(=C\[SiH]1CCC1)C1(F)CC1: ΔE = -39 ± 1 kcal/mol; Ea = 67 ± 1 kcal/mol

CCC(C)(CN)COCO
- C=O.CCC(C)(CN)CO: ΔE = 21 ± 1 kcal/mol; Ea = 50 ± 1 kcal/mol
- CCC(C)(C)CN.O=CO: ΔE = -9 ± 1 kcal/mol; Ea = 87 ± 1 kcal/mol
- C=N.CCC(C)COCO: ΔE = 25 ± 1 kcal/mol; Ea = 108 ± 1 kcal/mol
- CCC(N)(CC)COCO: ΔE = 3 ± 1 kcal/mol; Ea = 120 ± 1 kcal/mol

C=COCC(=O)S/C=C/S
- C=COCC(=O)C(S)C=S: ΔE = 7 ± 1 kcal/mol; Ea = 48 ± 1 kcal/mol
- C=COCC(=O)SCC=S: ΔE = 0 ± 1 kcal/mol; Ea = 57 ± 1 kcal/mol
- C=COC=C=O.S=CCS: ΔE = 42 ± 1 kcal/mol; Ea = 65 ± 1 kcal/mol
- C=COC=C=O.S/C=C/S: ΔE = 43 ± 1 kcal/mol; Ea = 69 ± 1 kcal/mol
- C=CO/C=C(/O)S/C=C/S: ΔE = 20 ± 1 kcal/mol; Ea = 72 ± 1 kcal/mol
- C#C.O=C(CO)S/C=C/S: ΔE = 31 ± 1 kcal/mol; Ea = 84 ± 1 kcal/mol